Loss of water, calculated (gas phase, electronic energies; products apart; closed-shell steps only; machine-learned potential)

(barrier, reaction energy; eV)
- ON/C=C\S → N=CC=S.O: 1.18 ± 0.02, -1.07 ± 0.02
- C/C(N)=C(\Cl)C(C)O → C/C=C(\Cl)C(C)=N.O: 1.56 ± 0.03, +0.45 ± 0.02
- CCC(O)(O)C#CCO → CCC(=O)C#CCO.O: 1.92 ± 0.02, +0.27 ± 0.02
- O=C(O)C(CO)CO → O.O=C1OCC1CO: 2.49 ± 0.01, +0.90 ± 0.01
- C=C/C(=N\C)NCN(C)O → C=C/C(=N\C)N/C=N/C.O: 2.68 ± 0.03, -1.30 ± 0.03
- NC(=O)C(CO)CO → C=C(CO)C(N)=O.O: 2.96 ± 0.02, +0.64 ± 0.02
- OCC(CO)C(F)(F)F → C=C(CO)C(F)(F)F.O: 3.00 ± 0.03, +0.64 ± 0.03
- C=C[C@@H]([C@@H](C)F)[C@H](C)O → C=C/C(=C/C)C(C)F.O: 3.01 ± 0.03, +0.54 ± 0.03
- CC(=O)OC(CO)CO → C=C(CO)OC(C)=O.O: 3.19 ± 0.02, +0.62 ± 0.02
- OCC(CO)C1CCC1 → C=C(CO)C1CCC1.O: 3.20 ± 0.02, +0.53 ± 0.02
- NCC(CO)CO → C=C(CN)CO.O: 3.27 ± 0.02, +0.50 ± 0.02
- C=C(C[C@H](N)SC)[C@H](Cl)CO → C=C(Cl)C(=C)CC(N)SC.O: 3.33 ± 0.03, +0.48 ± 0.03
- OCC(F)CO → C=C(F)CO.O: 3.33 ± 0.02, +0.56 ± 0.02
- C=C[C@H](F)[C@H](C)C(=O)O → C=CC(F)C(C)=C=O.O: 3.47 ± 0.03, +1.61 ± 0.03
- CN(C)C(CO)CO → CN1CCC1CO.O: 4.40 ± 0.03, +0.37 ± 0.02